Lowest calculated barriers found (electronic energies, gas phase; machine-learned potential)

CC[C@@H]1[C@H]2CN12

| product | reaction energy (kcal/mol) | barrier (kcal/mol) |
|---|---|---|
| C=N/C=C/CC | -24.5 ± 0.4 | 37.3 ± 0.4 |
| C=C/N=C\CC | -24.3 ± 0.4 | 39.4 ± 0.4 |
| CCC1N=C1C | -13.3 ± 0.4 | 61.3 ± 2.1 |
| C/C=C\C1CN1 | -12.9 ± 0.4 | 74.6 ± 0.5 |